[1,5] hydrogen shift: 6 computed examples (gas phase, electronic energies; closed-shell steps only; ±0.6 kcal/mol)

(barrier, reaction energy; kcal/mol)
CCC#CC(=O)NCC → C/C=[NH+]/C([O-])=C=CCC: 60.7, 38.2
C=C(NC(C)S)[SiH2]C → C[SiH2]/C(C)=[NH+]/C(C)[S-]: 25.3, 18.3
NC1=C(N)N=C=CSC1 → NC1=NC#CSCC1N: 51.8, 7.8
C=C=C(C#N)N=C → C#CC(=C=N)N=C: 78.0, 24.6
CC/C(N=C=O)=C(\C)N → CC/C(=N/C=O)C(C)=N: 52.0, 17.4
CC1=C(S)N=NC1 → Cc1c[nH]nc1S: 28.6, -24.3